Isomers, calculated energies in kcal/mol (electronic energies, gas phase; best shapes found; from a machine-learned potential, ±0.6 kcal/mol)

NC(=O)C(=O)C(N)=O  0.0
N=C(O)C(=O)C(N)=O  9.3
NC(=O)C1(O)NC1=O  32.9
N=C1OC1(O)C(N)=O  35.3

CC1(C)SC1=O  0.0
C=C(C=O)SC  5.5
CSC(C)=C=O  7.3

CC1=C=CC(C)OCC1=O  0.0
C=C(C#CC(C)OC)C=O  12.2
COC(C)C#CC(C)=C=O  12.9
C=C1C(=O)/C1=C\C(C)OC  34.9
COC(C)=C=C=C(C)[C]O  68.7

CP1CC(O)=C(S(C)=O)C1  0.0
CP1CC([O-])=C([S+](C)O)C1  15.2
CP(C)CC(=C=O)S(C)=O  20.6
[CH2-][S+](O)C(=C=O)CP(C)C  51.8
CP(C)CO[S+](C)C#C[O-]  52.1
CP(C)C1C([O-])=C1[S+](C)O  62.3

CCC1=C(C)CCN=C1  0.0
C=N/C=C(/CC)C(=C)C  23.9
C#[N+][CH-]C(CC)C(=C)C  53.6

CN1C(=N)O[C@](C)(O)[C@@]1(C)O  0.0
C/N=C(\N)OC(C)(O)C(C)=O  4.6
C=C1O[C@](N)(NC)O[C@]1(C)O  14.6
C=C(O)C(C)(O)O/C(N)=N/C  18.0